Lowest calculated barriers found (gas phase, electronic energies; relative to separate molecules)

O=C=N[C@@]1(Br)C(=O)O[C@H]2O[C@H]21
* O=C=N[C@]12O[C@H](OC1=O)[C@@H]2Br, barrier 164 ± 4 kJ/mol, energy change 25 ± 3 kJ/mol
* O=C=N[C@@]12O[C@@H]1[C@@H](Br)OC2=O, barrier 237 ± 3 kJ/mol, energy change 0 ± 3 kJ/mol
* O=C=NC1(Br)CC(=O)OC1=O, barrier 256 ± 9 kJ/mol, energy change -149 ± 3 kJ/mol
* O=C=NC1(Br)C(=O)COC1=O, barrier 264 ± 3 kJ/mol, energy change -73 ± 3 kJ/mol

C=NC1C/C1=N/C(=O)Cl
* C=NC1OC(Cl)=NC1=C, barrier 89 ± 3 kJ/mol, energy change -95 ± 3 kJ/mol  ([1,5] shift of a group)

C=C(N)OCO.S=C1CCCS1
* N=C(CC1(S)CCCS1)OCO, barrier 61 ± 4 kJ/mol, energy change -90 ± 4 kJ/mol  (addition)
* CC(N)(OCO)SC1=CCCS1, barrier 122 ± 4 kJ/mol, energy change -44 ± 4 kJ/mol  (addition)